Loss of ketene, calculated (gas phase, no zero-point energy; closed-shell steps only; from a machine-learned potential)

(barrier; kJ/mol)
- C#CO[C@H]1SC[C@@H]1N → C=C=O.NC1=CSC1: 125 ± 2
- C=COC(S)C#CBr → C=C=O.SC=C=CBr: 200 ± 2
- CC(=O)[C@H](N=N)[C@@](C)(Cl)Br → C=C=O.CC(Cl)(Br)/C=N/N: 205 ± 3
- CC(=O)O[C@H]1O[C@H]1C → C=C=O.C[C@@H]1O[C@@H]1O: 305 ± 1
- C=C1OCC(=O)N1O → C=C=O.O/N=C1/CO1: 340 ± 2
- CC(=O)N[C@H]1O[C@@H]1CCO → C=C=O.N[C@H]1O[C@@H]1CCO: 340 ± 3
- CC[C@H](C(C)=O)[Si@@H](C)S → C=C=O.CCC[SiH](C)S: 385 ± 3
- C=C(CS)CCC(C)=O → C=C(CC)CS.C=C=O: 392 ± 3
- C=C(O)C[C@H](F)[C@H](Cl)C#N → C=C=O.C[C@H](F)[C@H](Cl)C#N: 394 ± 3